[1,5] shift of a group, calculated barrier and reaction energy (electronic energies, gas phase; closed-shell steps only; machine-learned potential)

(barrier, reaction energy; eV)
- CC1=CC(Br)(PCO)N=C1C → CC1=C(C)C(PCO)C(Br)=N1: 1.17 ± 0.03, 0.07 ± 0.03
- COC(=N)/C(S)=C1\CS1 → COC1=C(S)C(=S)CN1: 1.43 ± 0.03, -0.92 ± 0.03
- N#COC1=C(C(=N)O)C1 → N#CN/C(O)=C1/CC1=O: 1.53 ± 0.03, -0.84 ± 0.03
- CC1=C(Cl)C(C)C(F)=C1Cl → CC1=C(Cl)C(C)(F)C=C1Cl: 2.16 ± 0.03, -0.05 ± 0.03
- CC1=C(Cl)C(C)C(F)=C1Cl → CC1=C(Cl)C(F)=CC1(C)Cl: 2.26 ± 0.03, -0.01 ± 0.03
- CCSC1=C(C)C1=O → CCOC1=C(C)C1=S: 2.80 ± 0.04, 0.54 ± 0.02
- C=C(P)SC#CC(C)=O → C=C(P)OC(C)=C=C=S: 3.20 ± 0.03, 0.32 ± 0.03
- CN1C=C/C1=C\O → CC(O)C1=CC=N1: 3.21 ± 0.09, 0.77 ± 0.02
- CN/C(C)=C\C(C)=O → CO/C(C)=C\C(C)=N: 3.47 ± 0.02, 1.04 ± 0.02
- C=C(C)C#CC(=C)O → C=C=C=C=C(C)CO: 4.00 ± 0.02, 0.97 ± 0.02